Calculated reactions, lowest barriers found (gas phase, no zero-point energy; products apart; ±0.6 kcal/mol)

# CC1=C(Br)C(F)(Cl)CS1
→ Cc1scc(F)c1Br.Cl: energy change 4 kcal/mol, activation energy 37 kcal/mol
→ Cc1scc(Cl)c1Br.F: energy change -3 kcal/mol, activation energy 50 kcal/mol
→ CC1(F)SCC(Cl)=C1Br: energy change 2 kcal/mol, activation energy 56 kcal/mol
→ CC(=S)/C(Br)=C(/F)CCl: energy change 23 kcal/mol, activation energy 59 kcal/mol
→ CC(=S)/C(Br)=C(/Cl)CF: energy change 25 kcal/mol, activation energy 72 kcal/mol